[1,5] shift of a group, calculated barrier and reaction energy (electronic energies, gas phase; closed-shell steps only; from a machine-learned potential, ±0.7 kcal/mol)

(barrier, reaction energy; kcal/mol)
CN/C=C/C=C1/NN1C | CNC1C=CC(=N)N1C | 22.9 | -61.4
C/C(N=C=O)=N/CO | C=N/C(C)=N\C(=O)O | 29.6 | -1.2
CC1C=NC(Cl)=C1O | CC1(O)C=CN=C1Cl | 47.1 | 2.4
CC1C=CC(C=N)=C=C1Cl | C[C@@H]1C#CC(C=N)=C[C@H]1Cl | 50.1 | 14.4
C/C=N\C#CC(O)NC | CNC(C)N=C=C=CO | 54.4 | -1.8
Cn1ccc(CN)c1F | CC1(F)N=CC=C1CN | 58.8 | 2.1
CC1=CC(C)OC(O)=C1C#N | CC1=C(C#N)C(C)(O)OC=C1 | 69.7 | 0.2
C=C/C(=N\CC)OC(C)C | C=N/C(=C\CC)OC(C)C | 71.9 | 10.3
C#C/N=C1/SC[C@@H]2C[C@H]12 | C1=CCC2C=C(N=1)SC2 | 75.2 | 32.6
C[Si](C)(C)c1ccccc1 | C[Si](C)(C)C1C=C=CC=C1 | 89.8 | 74.2